Computed reactions, easiest found (gas phase, electronic energies; products apart; closed-shell steps only; machine-learned potential)

CC(=O)Cc1ccc(C)cc1

| product | barrier (kcal/mol) | reaction energy (kcal/mol) | kind |
|---|---|---|---|
| C=C(O)Cc1ccc(C)cc1 | 69.7 ± 0.5 | 11.6 ± 0.4 | [1,3] hydrogen shift |
| C=C1C=CC(C)=CC1.C=C=O | 80.0 ± 2.0 | 58.8 ± 0.4 | loss of ketene |
| C=C1CC2(C=CC(C)=CC2)O1 | 82.6 ± 2.1 | 51.0 ± 0.5 |  |
| C.Cc1ccc(C=C=O)cc1 | 83.4 ± 0.5 | 23.7 ± 0.4 | loss of methane |
| CC(=O)/C=C1/C=CC(C)=CC1 | 90.4 ± 0.5 | 25.4 ± 0.4 | hydrogen shift |

---

C=CCC(=O)C[N+](=O)[O-]

| product | barrier (kcal/mol) | reaction energy (kcal/mol) | kind |
|---|---|---|---|
| C=CCC(=O)O[N+](=C)[O-] | 47.9 ± 0.7 | 8.8 ± 0.6 | [1,3] shift of a group |
| C=CCC(=O)/C=[N+](/[O-])O | 59.6 ± 0.6 | 3.8 ± 0.6 | [1,3] hydrogen shift |
| C=CCC(=O)CON=O | 65.4 ± 0.6 | 1.4 ± 0.6 | [1,2] shift of a group |

---

CC(=O)CC(=O)CS

| product | barrier (kcal/mol) | reaction energy (kcal/mol) | kind |
|---|---|---|---|
| CC(=O)CC1(O)CS1 | 38.3 ± 0.6 | 6.2 ± 0.6 |  |
| CC1(O)CC(=O)CS1 | 39.4 ± 0.6 | -7.4 ± 0.6 |  |
| C=C1CC(O)(CS)O1 | 59.6 ± 0.6 | 21.7 ± 0.6 |  |
| CC(=O)/C=C(/O)CS | 59.9 ± 0.6 | 4.8 ± 0.6 | [1,3] hydrogen shift |
| C/C(O)=C/C(=O)CS | 59.9 ± 0.6 | -3.3 ± 0.6 | [1,3] hydrogen shift |
| CC(=O)C/C(O)=C\S | 66.0 ± 0.6 | 7.7 ± 0.6 | [1,3] hydrogen shift |
| C=C(O)CC(=O)CS | 70.7 ± 0.6 | 10.6 ± 0.6 | [1,3] hydrogen shift |
| C.O=C1CSC(=O)C1 | 74.7 ± 0.6 | -1.8 ± 0.6 | loss of methane |
| C=S.CC(=O)CC=O | 77.4 ± 2.1 | 33.7 ± 0.6 |  |

---

CC(=O)CS(C)=O

| product | barrier (kcal/mol) | reaction energy (kcal/mol) | kind |
|---|---|---|---|
| C=C(C)O.C=S=O | 42.1 ± 0.5 | 26.4 ± 0.5 |  |
| C/C([O-])=C/[S+](C)O | 44.2 ± 0.5 | 12.9 ± 0.5 | [1,3] hydrogen shift |
| C/C([O-])=C\[S+](C)O | 45.9 ± 0.5 | 20.2 ± 0.5 | [1,3] hydrogen shift |
| [CH2-][S+](C)OC(C)=O | 46.2 ± 0.5 | 15.7 ± 0.5 | [1,3] shift of a group |
| C=C(O)CS(C)=O | 48.0 ± 0.5 | 9.4 ± 0.5 |  |
| [CH2-][S+](O)CC(C)=O | 52.3 ± 0.5 | 30.0 ± 0.5 | [1,3] hydrogen shift |
| [CH2-][S+]1CC(C)(O)O1 | 56.9 ± 0.5 | 30.5 ± 0.5 |  |
| C=C=O.[CH2-][S+](C)O | 61.9 ± 0.5 | 55.8 ± 0.5 | loss of ketene |
| C/C(O)=C/S(C)=O | 63.1 ± 0.5 | 3.4 ± 0.5 | [1,3] hydrogen shift |

---

CC(=O)Cc1ccc(F)cc1

| product | barrier (kcal/mol) | reaction energy (kcal/mol) | kind |
|---|---|---|---|
| C[C@@H]1C=C2C=CC(F)=C[C@@H]2O1 | 78.3 ± 0.8 | 35.8 ± 0.8 |  |
| C[C@@H]1C=C2C=CC(F)=C[C@H]2O1 | 80.6 ± 0.8 | 36.7 ± 0.8 |  |
| C=C1C=CC(F)=CC1.C=C=O | 82.0 ± 2.1 | 59.3 ± 0.8 | loss of ketene |
| CC(=O)/C=C1/C=CC(F)=CC1 | 91.2 ± 0.8 | 26.2 ± 0.8 | [1,3] hydrogen shift |
| O=C1CC2=CCC(F)=CC2C1 | 95.5 ± 0.8 | 17.3 ± 0.8 |  |

---

CC(=O)CC(=O)CCN

| product | barrier (kcal/mol) | reaction energy (kcal/mol) | kind |
|---|---|---|---|
| C=C(O)CC(C)=O.C=N | 49.2 ± 0.6 | 31.9 ± 0.6 |  |
| CC(=O)CC1(O)CCN1 | 51.5 ± 0.6 | 12.1 ± 0.6 |  |
| C=C(O)CCN.C=C=O | 57.1 ± 0.6 | 38.6 ± 0.6 | loss of ketene |
| CC(=O)/C=C(/O)CCN | 59.9 ± 0.6 | 6.6 ± 0.6 | [1,3] hydrogen shift |
| CC(=O)/C=C(\O)CCN | 61.4 ± 0.6 | -3.2 ± 0.6 | [1,3] hydrogen shift |
| C/C(O)=C/C(=O)CCN | 61.7 ± 0.6 | -2.6 ± 0.6 | [1,3] hydrogen shift |
| C=C(C)O.NCC=C=O | 62.3 ± 0.6 | 39.4 ± 0.6 |  |
| C=N.CC(=O)CC(C)=O | 103.9 ± 0.7 | 22.0 ± 0.6 |  |

---

CP(C)CC(=O)CCCO

| product | barrier (kcal/mol) | reaction energy (kcal/mol) | kind |
|---|---|---|---|
| CP(C)CC1(O)CCCO1 | 38.5 ± 0.7 | -3.5 ± 0.7 |  |
| CP(C)/C=C(\O)CCCO | 69.2 ± 0.7 | 9.2 ± 0.7 | [1,3] hydrogen shift |
| C=CCC(=O)CP(C)C.O | 74.7 ± 0.7 | 14.9 ± 0.7 | loss of water |
| CCCOC(=O)CP(C)C | 82.6 ± 0.7 | -10.1 ± 0.7 |  |
| CP(C)C.O=C=CCCO | 91.3 ± 0.7 | 30.7 ± 0.7 |  |
| C=O.CCC(=O)CP(C)C | 96.7 ± 0.7 | 20.4 ± 0.7 | loss of formaldehyde |

---

COC(=O)CC(=O)Cc1ccc(C)cc1

| product | barrier (kcal/mol) | reaction energy (kcal/mol) | kind |
|---|---|---|---|
| COC(C)=O.Cc1ccc(C=C=O)cc1 | 90.2 ± 0.6 | 24.6 ± 0.6 |  |
| C=O.Cc1ccc(CC(=O)C[C]O)cc1 | 108.3 ± 0.6 | 85.0 ± 0.6 | loss of formaldehyde |